Computed reactions, easiest found (gas phase, no zero-point energy)

Reactant: CC1=C(/C=C\Br)CC=C1
Product: CC1=CCC=C1/C=C\Br
Barrier: 30.5 ± 0.6 kcal/mol
Reaction energy: 2.3 ± 0.6 kcal/mol

Reactant: CC1=C(/C=C\Br)CC=C1
Product: CC1=CC=CC1/C=C\Br
Barrier: 34.6 ± 0.6 kcal/mol
Reaction energy: 5.2 ± 0.6 kcal/mol

Reactant: CC1=C(/C=C\Br)CC=C1
Product: CC1=CC=C/C1=C\CBr
Barrier: 79.3 ± 2.1 kcal/mol
Reaction energy: -1.6 ± 0.6 kcal/mol

Reactant: N[C@H]1C(=O)CO[C@H]1CO
Product: N[C@@H]1[C@@H]2CO[C@@]1(O)CO2
Barrier: 52.0 ± 0.6 kcal/mol
Reaction energy: 6.4 ± 0.6 kcal/mol

Reactant: N[C@H]1C(=O)CO[C@H]1CO
Product: OC[C@@H]1OC[C@]2(O)N[C@H]12
Barrier: 71.7 ± 0.6 kcal/mol
Reaction energy: 20.5 ± 0.6 kcal/mol

Reactant: N[C@H]1C(=O)CO[C@H]1CO
Product: NC(/C=C\O)C(=O)CO
Barrier: 74.1 ± 0.6 kcal/mol
Reaction energy: 3.3 ± 0.6 kcal/mol

Reactant: N[C@H]1C(=O)CO[C@H]1CO
Product: NC(/C=C/O)C(=O)CO
Barrier: 75.1 ± 0.6 kcal/mol
Reaction energy: 8.8 ± 0.6 kcal/mol

Reactant: N[C@H]1C(=O)CO[C@H]1CO
Product: CO[C@H]1COC(=O)[C@@H]1N
Barrier: 81.5 ± 0.6 kcal/mol
Reaction energy: -5.6 ± 0.6 kcal/mol